Computed reactions, easiest found (gas phase, electronic energies; reactants and products apart; closed-shell steps only)

C1CP2CN12.S=CC1CN1
1. C=NCCP1S[C@@H]1[C@@H]1CN1; barrier 13.5 ± 0.7 kcal/mol; ΔE = -41.0 ± 0.7 kcal/mol
COC(N)(N)C(C)C=O
1. C/C=C/O.COC(=N)N; barrier 38.6 ± 0.6 kcal/mol; ΔE = 14.9 ± 0.6 kcal/mol
2. CC(C=O)C(=N)N.CO; barrier 47.1 ± 0.6 kcal/mol; ΔE = 10.9 ± 0.6 kcal/mol  (loss of methanol)
3. CO[C@@]1(N)N[C@H](O)[C@@H]1C; barrier 52.9 ± 0.7 kcal/mol; ΔE = 10.3 ± 0.6 kcal/mol
4. COC(=N)C(C)C=O.N; barrier 58.0 ± 0.6 kcal/mol; ΔE = 8.2 ± 0.6 kcal/mol  (loss of ammonia)
CCOC(N)(O)ON
1. CCO.NOC(N)=O; barrier 35.6 ± 0.6 kcal/mol; ΔE = -5.0 ± 0.6 kcal/mol  (loss of ethanol)
2. CCOC(=O)ON.N; barrier 37.5 ± 0.6 kcal/mol; ΔE = -5.0 ± 0.6 kcal/mol  (loss of ammonia)
3. CCOC(=N)ON.O; barrier 43.5 ± 0.6 kcal/mol; ΔE = 8.8 ± 0.6 kcal/mol  (loss of water)
COC(C#CN)=C(C)C
1. C=C(C)C(=C=CN)OC; barrier 39.0 ± 0.6 kcal/mol; ΔE = -4.0 ± 0.6 kcal/mol  ([1,5] hydrogen shift)
2. C=O.CC(C)=C=C=CN; barrier 54.2 ± 0.7 kcal/mol; ΔE = 16.4 ± 0.6 kcal/mol  (loss of formaldehyde)
3. COC1=C(C=N)C1(C)C; barrier 71.4 ± 0.6 kcal/mol; ΔE = 12.6 ± 0.6 kcal/mol
C/C=C(N)/C(C)=C\N
1. CC/C(N)=C(/C)C=N; barrier 25.3 ± 0.6 kcal/mol; ΔE = -2.2 ± 0.6 kcal/mol  ([1,5] hydrogen shift)
CN1NSCN1C=C=S
1. C/N=[NH+]\[S-].C=NC=C=S; barrier 22.1 ± 0.7 kcal/mol; ΔE = 7.4 ± 0.7 kcal/mol  (retro-[3+2] cycloaddition)
2. C=NN(C=C=S)CSN; barrier 46.0 ± 2.1 kcal/mol; ΔE = -8.9 ± 0.7 kcal/mol
CSCC1(NC=O)CN1CS
1. CSCC1(NC=O)C[NH+]1C[S-]; barrier 35.5 ± 0.8 kcal/mol; ΔE = 17.7 ± 0.8 kcal/mol  ([1,3] hydrogen shift)
2. CSCC(C)(/N=C/S)NC=O; barrier 69.3 ± 2.1 kcal/mol; ΔE = -19.6 ± 0.8 kcal/mol
3. CSCC1=CN1CS.N=CO; barrier 84.5 ± 0.8 kcal/mol; ΔE = 68.0 ± 0.8 kcal/mol
4. CSCC1(N)CN1CS.[C-]#[O+]; barrier 85.8 ± 0.8 kcal/mol; ΔE = 13.6 ± 0.8 kcal/mol  (loss of carbon monoxide)
CCC(O)C1=CCCC1
1. CC/C=C1/C=CCC1.O; barrier 85.0 ± 0.4 kcal/mol; ΔE = 9.1 ± 0.4 kcal/mol  (loss of water)
2. C1=CCCC1.CCC=O; barrier 88.1 ± 0.4 kcal/mol; ΔE = 15.7 ± 0.4 kcal/mol
3. CC.O=CC1=CCCC1; barrier 92.6 ± 0.4 kcal/mol; ΔE = 10.1 ± 0.4 kcal/mol  (loss of ethane)
4. O[C@@H]1CC[C@H]2CCC[C@@H]21; barrier 113.3 ± 0.4 kcal/mol; ΔE = -5.6 ± 0.4 kcal/mol
BrC1=NNCC1.O=C(F)C1=NS1
1. O=C(F)/C([S-])=N\[NH+]1CCC(Br)=N1; barrier -0.4 ± 0.8 kcal/mol; ΔE = -16.7 ± 0.8 kcal/mol
2. O=C(F)C(=S)NC1CC(Br)=NN1; barrier 12.3 ± 0.9 kcal/mol; ΔE = -63.7 ± 0.8 kcal/mol
3. O=C(F)/C(=N\S)N1CCC(Br)=N1; barrier 23.3 ± 0.8 kcal/mol; ΔE = -43.5 ± 0.8 kcal/mol
C/C(CN)=C(/Cl)C(C)S
1. C=C(CN)/C(Cl)=C\C.S; barrier 60.0 ± 0.6 kcal/mol; ΔE = 21.1 ± 0.6 kcal/mol  (loss of hydrogen sulfide)
2. C[C@@H](CN)[C@]1(Cl)S[C@@H]1C; barrier 60.9 ± 2.1 kcal/mol; ΔE = -2.7 ± 0.6 kcal/mol
3. CC(S)=C=C(C)CN.Cl; barrier 62.9 ± 0.6 kcal/mol; ΔE = 26.5 ± 0.6 kcal/mol  (loss of hydrogen chloride)
4. C[C@@H]1[C@](C)(CN)[C@]1(S)Cl; barrier 70.7 ± 2.2 kcal/mol; ΔE = 8.7 ± 0.6 kcal/mol
5. C[C@@H](S)[C@@H](Cl)[C@]1(C)CN1; barrier 80.5 ± 0.6 kcal/mol; ΔE = 10.0 ± 0.6 kcal/mol
CC([BH2-][NH+]1OC2SC21)C#CCl
1. CC(C#CCl)[NH+]1[BH2-]SC1C=O; barrier 23.8 ± 0.8 kcal/mol; ΔE = -72.0 ± 0.8 kcal/mol
2. C[C@@H](C#CCl)B1N[C@H]2S[C@H]2O1.[H][H]; barrier 29.9 ± 0.9 kcal/mol; ΔE = -98.2 ± 0.8 kcal/mol  (loss of hydrogen)
COC1CCNCC1
1. C=NCCC(C)OC; barrier 80.5 ± 2.1 kcal/mol; ΔE = 10.4 ± 0.6 kcal/mol
2. C1CN2CCC12.CO; barrier 88.8 ± 2.1 kcal/mol; ΔE = 47.0 ± 0.6 kcal/mol  (loss of methanol)
3. C.C=CNCCC=O; barrier 89.1 ± 0.6 kcal/mol; ΔE = 9.2 ± 0.6 kcal/mol  (loss of methane)